Calculated reactions (gas phase, electronic energies; reactants and products apart; closed-shell steps only; from a machine-learned potential)

C=NC#C[N:1]([F:2])/[C:3](N)=N\C → C/N=[C:3](/N)[F:2].C=N[C]C#[N:1] (fragmentation): broken N1-F2, N1-C3; formed F2-C3; activation energy 147 ± 3 kJ/mol, energy change -166 ± 3 kJ/mol

O/[CH:1]=C\C#[CH:2].O[NH2:3] → O[CH:1](C=C=[CH2:2])[NH:3]O (addition): broken N3-H4; formed C1-N3, C2-H4; activation energy 161 ± 2 kJ/mol, energy change -75 ± 2 kJ/mol

C#C/[CH:1]=[CH:2]\O.O[NH2:3] → C#C[CH2:1][CH:2](O)[NH:3]O (addition): broken N3-H4; formed C1-H4, C2-N3; activation energy 176 ± 2 kJ/mol, energy change -78 ± 2 kJ/mol

CC(=O)/[CH:1]=C/[CH2:2][N:3](C)[CH3:4] → CC(=O)[CH2:1]C=[CH2:2].C[N:3]=[CH2:4] (fragmentation): broken C2-N3, C4-H5; formed C1-H5; activation energy 245 ± 3 kJ/mol, energy change +73 ± 3 kJ/mol

CN(C)C/C=C/C([CH3:1])=[O:2] → CN(C)C/C=C/C(=[CH2:1])[OH:2] ([1,3] hydrogen shift): broken C1-H3; formed O2-H3; activation energy 287 ± 3 kJ/mol, energy change +42 ± 3 kJ/mol

CC(=[O:1])/[CH:2]=C/CN(C)C → CC([OH:1])=[C:2]=CCN(C)C ([1,3] hydrogen shift): broken C2-H3; formed O1-H3; activation energy 299 ± 3 kJ/mol, energy change +107 ± 3 kJ/mol

CC(=O)/[CH:1]=[CH:2]/CN(C)[CH3:3] → CC(=O)[CH:1]1[CH2:2]CN(C)[CH2:3]1 (rearrangement): broken C3-H4; formed C1-C3, C2-H4; activation energy 379 ± 9 kJ/mol, energy change -68 ± 3 kJ/mol